Easiest reactions found, calculated (electronic energies, gas phase; closed-shell steps only; machine-learned potential)

C=C1OC(=S)COC1C

| product | barrier (kcal/mol) | reaction energy (kcal/mol) | kind |
|---|---|---|---|
| C=C1OC(S)=COC1C | 59.0 ± 0.6 | 5.9 ± 0.6 | [1,3] hydrogen shift |
| CC1OCC(=S)CC1=O | 59.5 ± 0.7 | -13.2 ± 0.6 | [1,3] shift of a group |
| C/C=C(/C)OC(=S)C=O | 63.5 ± 0.6 | -0.5 ± 0.7 |  |
| C/C=C(\C)OC(=S)C=O | 65.1 ± 0.6 | 0.7 ± 0.7 |  |
| C[C@H]1OC[C@@]23O[C@@]12CS3 | 69.3 ± 2.1 | 24.7 ± 0.6 |  |
| C#CC(C)OCC(=O)S | 69.6 ± 0.7 | 19.9 ± 0.6 |  |
| CC(=O)C(C)OC=C=S | 70.7 ± 0.6 | 14.5 ± 0.6 |  |
| C=C(O)C(C)OC=C=S | 78.6 ± 0.6 | 25.5 ± 0.6 |  |